Easiest reactions found, calculated (electronic energies, gas phase; products apart; closed-shell steps only; machine-learned potential)

Start: C[C@@H]1C=CS[C@@H](S)C1=N
- CC1C[CH-][S+]2SC2C1=N: activation energy 33.5 ± 0.6 kcal/mol, energy change +24.7 ± 0.6 kcal/mol
- CC(CC=S)C(=N)C=S: activation energy 33.9 ± 0.6 kcal/mol, energy change +18.4 ± 0.7 kcal/mol
- CC(/C=C\S)C(=N)C=S: activation energy 43.7 ± 0.6 kcal/mol, energy change +18.0 ± 0.7 kcal/mol
- C[C@H]1C(=N)[C@H]2SC[C@@H]1S2: activation energy 57.3 ± 0.7 kcal/mol, energy change -13.1 ± 0.6 kcal/mol
- C[C@H]1/C(=C/S)N[C@H]1C=S: activation energy 66.3 ± 0.8 kcal/mol, energy change +26.9 ± 0.6 kcal/mol
- CC(C=N)/C=C\SC=S: activation energy 79.4 ± 0.6 kcal/mol, energy change +18.1 ± 0.6 kcal/mol
- CC(C#N)/C=C\SCS: activation energy 94.2 ± 0.6 kcal/mol, energy change +5.6 ± 0.6 kcal/mol

---

Start: CCC(N)(C#N)N=O
- CCC1(C#N)NN1O: activation energy 63.7 ± 0.6 kcal/mol, energy change +21.2 ± 0.6 kcal/mol
- C=C.N=C=C(N)N=O: activation energy 64.3 ± 0.6 kcal/mol, energy change +47.1 ± 0.6 kcal/mol
- C[C@@H]1N(O)[C@]1(N)C#N: activation energy 71.6 ± 0.6 kcal/mol, energy change +5.8 ± 0.6 kcal/mol

---

Start: N=C1C=C1C(=C=O)C(F)(Br)Br
- O=C1NC2=CC2=C1C(F)(Br)Br: activation energy 15.0 ± 0.8 kcal/mol, energy change -6.9 ± 0.8 kcal/mol
- C=C(C#N)C(=C=O)C(F)(Br)Br: activation energy 68.5 ± 0.8 kcal/mol, energy change -39.4 ± 0.8 kcal/mol

---

Start: CCCC(C)=C(F)F
- C=C.C=C(C)C(F)F: activation energy 60.7 ± 0.6 kcal/mol, energy change +22.0 ± 0.6 kcal/mol

---

Start: C=C(F)CC(C)=O
- C=C(C)F.C=C=O: activation energy 66.9 ± 0.5 kcal/mol, energy change +25.5 ± 0.5 kcal/mol
- C=C(O)CC(=C)F: activation energy 69.6 ± 0.5 kcal/mol, energy change +11.2 ± 0.5 kcal/mol
- CC(=O)[C@@H]1C[C@H]1F: activation energy 69.7 ± 0.5 kcal/mol, energy change +7.4 ± 0.5 kcal/mol
- C=C=CC(C)=O.F: activation energy 69.7 ± 0.5 kcal/mol, energy change +22.8 ± 0.5 kcal/mol
- C#CCC(C)=O.F: activation energy 74.1 ± 0.5 kcal/mol, energy change +27.2 ± 0.5 kcal/mol
- C=C(F)C(C)C=O: activation energy 74.5 ± 0.5 kcal/mol, energy change +5.9 ± 0.5 kcal/mol
- CC1C=C(F)CO1: activation energy 76.7 ± 2.1 kcal/mol, energy change +9.4 ± 0.5 kcal/mol

---

Start: OC1CC=C1CS
- C=C/C(=C/O)CS: activation energy 24.8 ± 0.5 kcal/mol, energy change -11.8 ± 0.5 kcal/mol
- C=C/C(=C\O)CS: activation energy 43.2 ± 0.5 kcal/mol, energy change -10.6 ± 0.5 kcal/mol
- O[C@@H]1CC[C@@]12CS2: activation energy 58.0 ± 0.5 kcal/mol, energy change -6.7 ± 0.5 kcal/mol
- SC[C@@]12CC[C@@H]1O2: activation energy 74.6 ± 0.5 kcal/mol, energy change +8.8 ± 0.5 kcal/mol
- C/C=C(\C=O)CS: activation energy 76.3 ± 0.5 kcal/mol, energy change -19.6 ± 0.5 kcal/mol

---

Start: C=C(F)C(=O)CC(P)(P)N=S
- C=C(F)C1(OP)CC(P)=NS1: activation energy 22.3 ± 2.1 kcal/mol, energy change -29.3 ± 2.2 kcal/mol
- FC1=C2CC(P)(P)N(O2)SC1: activation energy 44.7 ± 2.1 kcal/mol, energy change +34.1 ± 2.1 kcal/mol

---

Start: COC(C)(C)C1CO1
- COC(C)(C)C(C)=O: activation energy 60.7 ± 2.0 kcal/mol, energy change -28.4 ± 0.3 kcal/mol
- COC(C)(C)CC=O: activation energy 61.8 ± 2.0 kcal/mol, energy change -22.1 ± 0.3 kcal/mol
- COCOC=C(C)C: activation energy 81.4 ± 0.4 kcal/mol, energy change -9.9 ± 0.3 kcal/mol

---

Start: CN1CCOCC1(C)O
- CNCCOCC(C)=O: activation energy 42.9 ± 0.6 kcal/mol, energy change +10.1 ± 0.6 kcal/mol
- C.CN1CCOCC1=O: activation energy 74.2 ± 0.6 kcal/mol, energy change -3.9 ± 0.6 kcal/mol

---

Start: C=C(C)N(C)C(C)C
- C=CC.CN=C(C)C: activation energy 53.9 ± 0.6 kcal/mol, energy change +15.6 ± 0.6 kcal/mol
- [CH-]=C(C)[NH+](C)C(C)C: activation energy 69.8 ± 0.6 kcal/mol, energy change +64.3 ± 0.6 kcal/mol

---

Start: CC1(Br)CNCCN1SS
- CC1(Br)CNCC[NH+]1S[S-]: activation energy 34.2 ± 0.7 kcal/mol, energy change +23.4 ± 0.7 kcal/mol
- C=CNCC(C)(Br)NSS: activation energy 95.9 ± 0.7 kcal/mol, energy change +13.6 ± 0.7 kcal/mol

---

Start: FC#C/C(Cl)=C\C1CN1
- C=[NH+][CH-]/C=C(/Cl)C#CF: activation energy 39.6 ± 0.6 kcal/mol, energy change +10.9 ± 0.6 kcal/mol
- FC=C=C(Cl)/C=C1\CN1: activation energy 43.1 ± 0.6 kcal/mol, energy change -6.1 ± 0.6 kcal/mol
- N=C/C=C\C(Cl)C#CF: activation energy 51.3 ± 0.6 kcal/mol, energy change -12.6 ± 0.6 kcal/mol
- F/C=C1\C(Cl)=C[C@@H]2N[C@H]12: activation energy 61.0 ± 2.1 kcal/mol, energy change -47.4 ± 0.6 kcal/mol